[R]COP(C)(=O)OC (loss of methanol): calculated barriers against R (gas phase, electronic energies; products apart; closed-shell steps only; lowest routes found; ±3 kJ/mol)

R = dimethylamino: COP(C)(=O)OCN(C)C → C=[P+]([O-])OCN(C)C.CO

barrier relative to R = H, reaction energy (kJ/mol)
R = 2-hydroxyethyl, 19, 300
R = chloro, 27, 308
R = dimethylphosphino, 7, 302
R = dimethylamino, 16, 291
R = benzyl, 9, 296
R = H, 0, 298
R = acetoxy, 31, 311
(R = H: 304 kJ/mol)